Calculated reaction path (gas phase, electronic energies; machine-learned potential, ±0.8 kcal/mol)

CC(=O)CC(N)(C#N)CC(N)=O → C=C(N)O.CC(=O)CC(=N)C#N

23
reactant, positions in Å
C -0.58 0.05 0.82
N -0.51 0.65 2.15
C -2.01 -0.09 0.46
N -3.11 -0.21 0.15
C 0.06 -1.36 0.74
C 0.07 1.04 -0.17
C -0.06 0.62 -1.63
C -1.04 1.37 -2.47
O 0.61 -0.29 -2.08
C 1.54 -1.29 1.07
N 2.38 -1.44 0.02
O 1.92 -1.10 2.22
H 0.42 0.47 2.53
H -1.16 0.19 2.77
H -0.42 -1.99 1.48
H -0.10 -1.79 -0.25
H 1.13 1.11 0.08
H -0.40 2.01 -0.01
H -2.03 1.32 -2.00
H -0.75 2.42 -2.52
H -1.08 0.94 -3.47
H 2.01 -1.32 -0.91
H 3.36 -1.30 0.19

23
transition state, 51.5 kcal/mol above the reactant
C -0.63 0.38 0.90
N -0.34 0.64 2.17
C -2.00 0.04 0.54
N -3.10 -0.19 0.25
C 0.03 -1.68 0.55
C 0.16 1.15 -0.14
C -0.04 0.69 -1.58
C -1.11 1.38 -2.37
O 0.66 -0.17 -2.07
C 1.34 -1.40 0.92
N 2.37 -1.42 0.05
O 1.62 -0.98 2.13
H 0.88 -0.28 2.37
H -1.07 0.29 2.78
H -0.64 -2.03 1.32
H -0.17 -2.02 -0.46
H 1.21 1.08 0.12
H -0.15 2.19 -0.05
H -2.06 1.33 -1.84
H -0.85 2.43 -2.48
H -1.21 0.92 -3.35
H 2.15 -1.42 -0.93
H 3.20 -0.93 0.34

23
product, +39.2 kcal/mol relative to the reactant
C -0.93 1.31 1.10
N -0.87 0.37 1.96
C -2.14 2.09 0.90
N -3.11 2.71 0.74
C 0.14 -2.47 0.19
C 0.26 1.66 0.26
C 0.29 1.02 -1.14
C -1.03 0.76 -1.81
O 1.36 0.81 -1.66
C 1.32 -1.83 0.31
N 2.45 -2.02 -0.47
O 1.59 -0.92 1.28
H 0.77 -0.72 1.75
H -1.76 0.26 2.45
H -0.62 -2.34 0.94
H -0.02 -3.15 -0.62
H 1.18 1.38 0.77
H 0.27 2.74 0.09
H -1.50 -0.11 -1.34
H -1.70 1.62 -1.68
H -0.87 0.56 -2.86
H 2.28 -2.59 -1.28
H 2.89 -1.14 -0.72

Bond lengths, start to saddle to product (Å; atoms in order): C1–C5 1.55, 2.20, 4.03; N2–H13 1.02, 1.53, 1.98; O12–H13 2.20, 1.05, 0.97